Calculated reaction energies (electronic energies, gas phase; products apart; ±0.6 kcal/mol)

product, reaction energy (kcal/mol)

C=CN(C(=C)C)C(=O)O
C=C(C)/N=C/C.O=C=O	-5.3
C=CN=C(C)C.O=C=O	-4.8
C=CNC(=C)C.O=C=O	-2.2
C=C(C)/N=C\C.O=C=O	-2.9
C#C.CC(C)=NC(=O)O	+35.7
C=C=C.C=CN=C(O)O	+51.1
C#CC.C=CN=C(O)O	+49.7
C=C=C.C=CNC(=O)O	+31.3